Easiest reactions found, calculated (electronic energies, gas phase; reactants and products apart)

Reactant: FCC#COCCl
Product: C=[O+]/[C-]=C(\Cl)CF
Barrier: 48.7 ± 0.5 kcal/mol
Reaction energy: +39.5 ± 0.5 kcal/mol

Reactant: FCC#COCCl
Product: O=C=C(CF)CCl
Barrier: 50.4 ± 2.1 kcal/mol
Reaction energy: -42.6 ± 0.5 kcal/mol

Reactant: FCC#COCCl
Product: C=C=C(F)OCCl
Barrier: 59.1 ± 0.5 kcal/mol
Reaction energy: -9.9 ± 0.5 kcal/mol

Reactant: FCC#COCCl
Product: C=C(F)[C]OCCl
Barrier: 73.8 ± 0.6 kcal/mol
Reaction energy: +24.3 ± 0.5 kcal/mol


Reactant: C=CC1CNO1.CC/N=C1/NS1
Product: C/C=N/[C@@]1([C@H](C)[C@H]2CNO2)NS1
Barrier: 37.3 ± 0.8 kcal/mol
Reaction energy: -36.2 ± 0.8 kcal/mol


Reactant: CC1=COCN=C(N)C1
Product: C=N[C@@]1(N)C[C@@]1(C)C=O
Barrier: 29.6 ± 0.6 kcal/mol
Reaction energy: +21.2 ± 0.6 kcal/mol

Reactant: CC1=COCN=C(N)C1
Product: CC1=COCNC(=N)C1
Barrier: 47.5 ± 0.6 kcal/mol
Reaction energy: -1.6 ± 0.6 kcal/mol

Reactant: CC1=COCN=C(N)C1
Product: C=N/C(N)=C\C(C)=C/O
Barrier: 59.1 ± 0.7 kcal/mol
Reaction energy: +18.5 ± 0.6 kcal/mol

Reactant: CC1=COCN=C(N)C1
Product: C=NC(N)/C=C(/C)C=O
Barrier: 67.2 ± 0.7 kcal/mol
Reaction energy: +15.8 ± 0.6 kcal/mol


Reactant: N#CSC1CC1=O
Product: O=C=CCN=C=S
Barrier: 29.4 ± 0.5 kcal/mol
Reaction energy: -24.6 ± 0.5 kcal/mol

Reactant: N#CSC1CC1=O
Product: C=CC(=O)SC#N
Barrier: 31.6 ± 0.5 kcal/mol
Reaction energy: -28.1 ± 0.5 kcal/mol

Reactant: N#CSC1CC1=O
Product: N=C=S.O=C1C=C1
Barrier: 44.5 ± 0.5 kcal/mol
Reaction energy: +18.1 ± 0.5 kcal/mol


Reactant: CCC(C)(O)N(C)NC
Product: CCC(C)=O.CNNC
Barrier: 40.3 ± 0.6 kcal/mol
Reaction energy: +11.4 ± 0.6 kcal/mol

Reactant: CCC(C)(O)N(C)NC
Product: C=C(CC)N(C)NC.O
Barrier: 51.5 ± 0.7 kcal/mol
Reaction energy: +15.5 ± 0.6 kcal/mol

Reactant: CCC(C)(O)N(C)NC
Product: C=NC(C)(O)CC.CN
Barrier: 70.2 ± 0.6 kcal/mol
Reaction energy: -5.0 ± 0.6 kcal/mol

Reactant: CCC(C)(O)N(C)NC
Product: C.CCC(=O)N(C)NC
Barrier: 73.7 ± 0.6 kcal/mol
Reaction energy: -5.9 ± 0.6 kcal/mol

Reactant: CCC(C)(O)N(C)NC
Product: CC.CNN(C)C(C)=O
Barrier: 76.5 ± 0.6 kcal/mol
Reaction energy: -3.7 ± 0.6 kcal/mol


Reactant: O=C1[SiH2][C@@H](Cl)[C@H]1CO
Product: O=C[C@@H]1CO[SiH2][C@H]1Cl
Barrier: 43.7 ± 0.7 kcal/mol
Reaction energy: -41.6 ± 0.6 kcal/mol


Reactant: C[SiH2][C@@]1(O)C=C(O)[C@@]1(N)O
Product: C[SiH2]/C(O)=C\C(O)=C(/N)O
Barrier: 21.8 ± 0.7 kcal/mol
Reaction energy: -8.9 ± 0.7 kcal/mol

Reactant: C[SiH2][C@@]1(O)C=C(O)[C@@]1(N)O
Product: C[SiH2]C1(O)C=C(O)C1=O.N
Barrier: 39.7 ± 0.7 kcal/mol
Reaction energy: +6.8 ± 0.7 kcal/mol

Reactant: C[SiH2][C@@]1(O)C=C(O)[C@@]1(N)O
Product: C[SiH2]C(O)(/C=C/O)C(N)=O
Barrier: 40.8 ± 0.7 kcal/mol
Reaction energy: -28.4 ± 0.7 kcal/mol


Reactant: CCN=O.OCCCF
Product: CCN(O)OCCCF
Barrier: 47.4 ± 0.6 kcal/mol
Reaction energy: +5.4 ± 0.6 kcal/mol

Reactant: CCN=O.OCCCF
Product: CC.O=NOCCCF
Barrier: 61.6 ± 0.7 kcal/mol
Reaction energy: +4.8 ± 0.6 kcal/mol